Computed reactions, easiest found (gas phase, no zero-point energy)

Reactions of CC(C)(C)[C@H]1C=C([C@H]2CO2)C1
* C=C(/C=C/C(C)(C)C)C1CO1, Ea = 35.8 ± 0.4 kcal/mol; ΔE -9.4 ± 0.5 kcal/mol  (ring opening)
* CC(C)(C)C1C=C(CC=O)C1, Ea = 48.4 ± 2.1 kcal/mol; ΔE -22.6 ± 0.4 kcal/mol
* CC(=O)C1=CC(C(C)(C)C)C1, Ea = 63.3 ± 2.1 kcal/mol; ΔE -30.9 ± 0.4 kcal/mol